Easiest reactions found, calculated (gas phase, electronic energies; reactants and products apart; closed-shell steps only; machine-learned potential)

From N=C=C(O)F.PCN1[C@H]2O[C@H]21

| product | barrier (kJ/mol) | reaction energy (kJ/mol) |
|---|---|---|
| N#CC(O)F.PCN1[C@H]2O[C@H]21 | 100 ± 3 | -148 ± 3 |

From CC#Cn1os[nH]c(=O)o1.CC(C)SC=O

| product | barrier (kJ/mol) | reaction energy (kJ/mol) |
|---|---|---|
| C=C=C(C(O)SC(C)C)n1os[nH]c(=O)o1 | 148 ± 5 | -55 ± 5 |

From C=C=C(OC(=C)Cl)N(C)S

| product | barrier (kJ/mol) | reaction energy (kJ/mol) |
|---|---|---|
| C=C/C(OC(=C)Cl)=[N+](/C)[S-] | 72 ± 3 | -87 ± 3 |
| CN(S)C#CCCC(=O)Cl | 114 ± 3 | -111 ± 3 |
| C#C/C(=N/C)OC(=C)Cl.S | 195 ± 9 | 11 ± 3 |
| C=C=C1OC(C)(Cl)SN1C | 204 ± 3 | -87 ± 3 |
| C=C(Cl)OC12[C-](C)[S+]1N2C | 205 ± 3 | -78 ± 3 |
| C#C[C@]1(N(C)S)O[C@@]1(C)Cl | 217 ± 3 | -9 ± 3 |

From NC1=C(C=O)ON1.O=C1NC(F)=NO1

| product | barrier (kJ/mol) | reaction energy (kJ/mol) |
|---|---|---|
| N[C@H]1NO[C@]1(C=O)Oc1nc(F)no1 | 136 ± 4 | -36 ± 4 |

From CC#CC1=NN1.CSC(C)(O)Cl

| product | barrier (kJ/mol) | reaction energy (kJ/mol) |
|---|---|---|
| CSC(C)(Cl)OC(C)=C=C1NN1 | 185 ± 4 | -34 ± 4 |
| C/C=C(/OC(C)(Cl)SC)C1=NN1 | 232 ± 4 | -113 ± 4 |
| C.CC#CC1=NN1.CSC(=O)Cl | 288 ± 4 | 1 ± 4 |

From C=C1C[C@]1(S)[C@H](S)/N=C/C

| product | barrier (kJ/mol) | reaction energy (kJ/mol) |
|---|---|---|
| C=CCC(=S)C(S)/N=C/C | 213 ± 3 | -74 ± 3 |
| C=C(C)C(=S)C(S)/N=C/C | 220 ± 3 | -89 ± 3 |

From CCOCC(CC)C(=O)F

| product | barrier (kJ/mol) | reaction energy (kJ/mol) |
|---|---|---|
| C=C(CC)C(=O)F.CCO | 243 ± 3 | 57 ± 3 |
| CCOCC(=C=O)CC.F | 251 ± 3 | 129 ± 3 |
| C=C.CCOC/C=C(/O)F | 295 ± 3 | 219 ± 3 |
| C=C.CCC(CO)C(=O)F | 299 ± 3 | 71 ± 3 |
| CC.CCC(C=O)C(=O)F | 381 ± 9 | 28 ± 3 |
| C/C=C/COCC.O=CF | 405 ± 3 | 124 ± 3 |

From C/N=C1\OC1Cl.C=CCOPO

| product | barrier (kJ/mol) | reaction energy (kJ/mol) |
|---|---|---|
| C=N[C@]1([C@@H](C)COPO)O[C@H]1Cl | 134 ± 4 | -151 ± 4 |